Computed reactions and their energies (electronic energies, gas phase; products apart; closed-shell steps only; ±0.8 kcal/mol)

CCS[C@](C)([C@@H](C)S)[C@H](P)S

| product | reaction energy (kcal/mol) |
|---|---|
| CCS[C@@](C)(C=P)[C@@H](C)S.S | +16.8 |
| CC[SH+][C-](C)C(C)S.P=CS | +74.8 |
| C=C[C@@](C)(SCC)[C@H](P)S.S | +19.8 |
| C=C([C@@H](C)S)[C@H](P)S.CCS | +20.2 |
| CCS[C@H](C)[C@@H](C)S.PC=S | +20.4 |